Computed reactions, easiest found (electronic energies, gas phase; reactants and products apart)

reactant: C=CCC#N.P
product: CC(P)CC#N
barrier: 46.6 ± 0.4 kcal/mol
reaction energy: -26.2 ± 0.4 kcal/mol

reactant: C=CCC#N.P
product: N#CCCCP
barrier: 48.3 ± 0.4 kcal/mol
reaction energy: -25.7 ± 0.4 kcal/mol

reactant: C=CCC#N.P
product: C=CCC(=N)P
barrier: 54.3 ± 0.4 kcal/mol
reaction energy: -4.5 ± 0.4 kcal/mol

reactant: CSC#N.P
product: CS[PH3]C#N
barrier: 47.8 ± 0.5 kcal/mol
reaction energy: 23.5 ± 0.4 kcal/mol

reactant: CSC#N.P
product: CSC(=N)P
barrier: 49.1 ± 0.5 kcal/mol
reaction energy: -12.9 ± 0.4 kcal/mol

reactant: COC(=O)C#N.P
product: COC(=O)C(=N)P
barrier: 51.4 ± 0.5 kcal/mol
reaction energy: -14.7 ± 0.5 kcal/mol

reactant: COC(=O)C#N.P
product: COC(O)(P)C#N
barrier: 53.5 ± 0.5 kcal/mol
reaction energy: 3.3 ± 0.5 kcal/mol

reactant: COC(=O)C#N.P
product: COC(C#N)OP
barrier: 72.1 ± 0.5 kcal/mol
reaction energy: -3.6 ± 0.5 kcal/mol

reactant: COc1ccc(C#N)cc1.P
product: COc1ccc(C(=N)P)cc1
barrier: 52.7 ± 0.8 kcal/mol
reaction energy: -5.7 ± 0.8 kcal/mol

reactant: COc1ccc(C#N)cc1.P
product: COC1=CC=C(C#N)C(P)C1
barrier: 57.3 ± 2.1 kcal/mol
reaction energy: 4.4 ± 0.8 kcal/mol

reactant: COc1ccc(C#N)cc1.P
product: COC1=CC(P)C(=C=N)C=C1
barrier: 67.3 ± 2.1 kcal/mol
reaction energy: 32.0 ± 0.8 kcal/mol

reactant: N#CCO.P
product: N=C(P)CO
barrier: 50.7 ± 0.4 kcal/mol
reaction energy: -11.1 ± 0.4 kcal/mol

reactant: N#CCO.P
product: N=C([PH3+])C[O-]
barrier: 61.9 ± 0.3 kcal/mol
reaction energy: 60.0 ± 0.3 kcal/mol

reactant: N#CCO.P
product: N#CCOP.[H][H]
barrier: 69.1 ± 0.4 kcal/mol
reaction energy: 8.8 ± 0.3 kcal/mol

reactant: CC#N.P
product: CC(=N)P
barrier: 54.7 ± 0.3 kcal/mol
reaction energy: -3.7 ± 0.3 kcal/mol

reactant: CC#N.P
product: C#N.CP
barrier: 89.0 ± 2.0 kcal/mol
reaction energy: 6.1 ± 0.3 kcal/mol

reactant: CC#N.P
product: N#CCP.[H][H]
barrier: 104.5 ± 0.3 kcal/mol
reaction energy: 13.7 ± 0.3 kcal/mol

reactant: COC#N.P
product: COC(=N)P
barrier: 45.8 ± 0.4 kcal/mol
reaction energy: -25.6 ± 0.3 kcal/mol

reactant: COC#N.P
product: CO/C=N/P
barrier: 64.3 ± 0.4 kcal/mol
reaction energy: -26.4 ± 0.3 kcal/mol

reactant: COC#N.P
product: CO/C=N\P
barrier: 64.6 ± 2.0 kcal/mol
reaction energy: -20.0 ± 0.3 kcal/mol

reactant: COC#N.P
product: CO.N#CP
barrier: 71.9 ± 0.4 kcal/mol
reaction energy: -16.5 ± 0.3 kcal/mol

reactant: CC(C)(C)C#N.P
product: CC(C)(C)C(=N)P
barrier: 52.2 ± 0.5 kcal/mol
reaction energy: -3.2 ± 0.5 kcal/mol

reactant: COCC#N.P
product: COCC(=N)P
barrier: 54.3 ± 0.4 kcal/mol
reaction energy: -7.8 ± 0.4 kcal/mol

reactant: N#CN.P
product: N=C(N)P
barrier: 49.9 ± 0.3 kcal/mol
reaction energy: -16.5 ± 0.3 kcal/mol

reactant: N#CN.P
product: N#CNP.[H][H]
barrier: 76.8 ± 0.3 kcal/mol
reaction energy: 10.3 ± 0.3 kcal/mol

reactant: CN(C)C#N.P
product: CN(C)C(=N)P
barrier: 48.1 ± 0.4 kcal/mol
reaction energy: -16.1 ± 0.4 kcal/mol

reactant: CN(C)C#N.P
product: CNC.[C-]#[N+]P
barrier: 56.8 ± 0.4 kcal/mol
reaction energy: 10.6 ± 0.4 kcal/mol

reactant: C=CCC#N.O=P(O)(O)O
product: C=CCC(=N)OP(=O)(O)O
barrier: 15.5 ± 0.7 kcal/mol
reaction energy: -8.5 ± 0.7 kcal/mol

reactant: C=CCC#N.O=P(O)(O)O
product: C=CC=C=N.O=P(O)(O)O
barrier: 26.3 ± 0.7 kcal/mol
reaction energy: 22.6 ± 0.7 kcal/mol

reactant: C=CCC#N.O=P(O)(O)O
product: N#C/C=C\CP(O)(O)(O)O
barrier: 39.5 ± 0.7 kcal/mol
reaction energy: 21.7 ± 0.8 kcal/mol

reactant: C=CCC#N.O=P(O)(O)O
product: C=CC/C=N/OP(=O)(O)O
barrier: 87.4 ± 0.8 kcal/mol
reaction energy: 35.2 ± 0.7 kcal/mol